Calculated reactions, lowest barriers found (gas phase, electronic energies; reactants and products apart; closed-shell steps only)

{"reactant": "CN(F)C(N)=O.O=CCC#CF", "reactions_kcal_mol": [{"product": "CN(F)C(=N)O.O/C=C\\C#CF", "reaction_energy": 17.5, "barrier": 19.3, "error": 0.8}, {"product": "CN(F)C(=N)OC(O)CC#CF", "reaction_energy": 4.8, "barrier": 37.5, "error": 0.8, "type": "addition"}, {"product": "CN(F)C(=O)NC(O)CC#CF", "reaction_energy": -14.4, "barrier": 46.3, "error": 0.8, "type": "addition"}]}


{"reactant": "C=C/C=C/OC.O=CC1CC1", "reactions_kcal_mol": [{"product": "COC/C=C\\CC(=O)C1CC1", "reaction_energy": -20.6, "barrier": 40.3, "error": 0.4, "type": "addition"}, {"product": "C/C=C\\[C@@H](OC)[C@H]1C[C@H]1C=O", "reaction_energy": -19.4, "barrier": 57.6, "error": 0.4, "type": "addition"}, {"product": "CO/C=C/C1CCCC=CO1", "reaction_energy": -24.6, "barrier": 60.9, "error": 2.1}, {"product": "CO/C=C/[C@@H](C)[C@@H]1C[C@@H]1C=O", "reaction_energy": -21.8, "barrier": 66.9, "error": 2.1, "type": "addition"}]}


{"reactant": "CN(C)C=O.O", "reactions_kcal_mol": [{"product": "CN(C)C(O)O", "reaction_energy": 5.5, "barrier": 38.3, "error": 0.4, "type": "addition"}, {"product": "CNC.O=CO", "reaction_energy": 8.8, "barrier": 43.1, "error": 0.4}, {"product": "CN(C)C(=O)O.[H][H]", "reaction_energy": 4.8, "barrier": 80.8, "error": 0.4}, {"product": "CNC=O.CO", "reaction_energy": 10.0, "barrier": 91.0, "error": 0.5}]}


{"reactant": "Br.O=COc1ccccc1", "reactions_kcal_mol": [{"product": "O=CBr.Oc1ccccc1", "reaction_energy": 6.5, "barrier": 25.7, "error": 0.7}, {"product": "O=COC1(Br)C=CCC=C1", "reaction_energy": 14.8, "barrier": 36.2, "error": 0.8, "type": "addition"}, {"product": "O=COC1=CC=CC(Br)C1", "reaction_energy": 10.8, "barrier": 44.4, "error": 0.8, "type": "addition"}]}


{"reactant": "CC(=O)NC=O.CN(C)C", "reactions_kcal_mol": [{"product": "CN(C)CC(C)(O)NC=O", "reaction_energy": -7.8, "barrier": 85.5, "error": 0.7, "type": "addition"}]}


{"reactant": "O=CO.c1coc(-c2ccncc2)c1", "reactions_kcal_mol": [{"product": "O[C@@H]1O[C@H]2C=C[C@]1(c1ccncc1)O2", "reaction_energy": 20.7, "barrier": 39.7, "error": 1.0, "type": "[4+2] cycloaddition"}, {"product": "O=COC1(c2ccco2)C=CN=CC1", "reaction_energy": 24.1, "barrier": 50.8, "error": 1.0, "type": "addition"}, {"product": "O=COC1CN=CC=C1c1ccco1", "reaction_energy": 17.3, "barrier": 57.1, "error": 1.0, "type": "addition"}]}